Calculated relative energies of isomers, kcal/mol (electronic energies, gas phase; best shapes found)

N=C1CCN1C(F)S < F[C@@H]1SN[C@H]2CCN21 < F/C=N/CC/C=[NH+]\[S-]
0.0, 6.0 ± 0.6, 10.6 ± 0.6

O=C1CC[C@@H]2OC(=O)[C@@]1(F)O2 < O=COC1(F)C(=O)CCC1=O < O=C1O[C@H]2CC=C(O)[C@]1(F)O2 < O=C(O)C1(F)OC=CCC1=O < O=C1C[C@H]2CO[C@]1(F)C(=O)O2 < O=C=CC[C@@H]1OC(=O)[C@@H](F)O1 < O=C1[C@H]2C[C@H]3O[C@]1(F)[C@]2(O)O3
0.0, 4.7 ± 0.8, 6.3 ± 0.8, 6.8 ± 0.8, 7.4 ± 0.8, 14.3 ± 0.8, 25.6 ± 0.8

C=C1P/C(=C\N)C1C < C[C@@H]1[C@]2(C)P[C@@]12C=N < C[C@@H]1[C@@]2(C)P[C@]12C=N < C=C1[P-][C@@H](C=[NH2+])[C@H]1C
0.0, 10.3 ± 0.6, 11.6 ± 0.6, 29.3 ± 0.6

CN1C(=S)C1(C)N < C/N=C(\C)N[C]S < CN1[C@]2(C)N[C@]12S
0.0, 8.3 ± 0.5, 40.2 ± 0.5

CC1=C(C(C)C=O)CC[SiH2]1 < C=C(CO)C1=C(C)[SiH2]CC1 < C=C1[SiH2]CC/C1=C(/C)CO < C=C1[SiH2]CC/C1=C(\C)CO < CC1=C(C2(C)CO2)CC[SiH2]1
0.0, 11.5 ± 0.7, 15.8 ± 0.7, 15.9 ± 0.7, 19.1 ± 0.7

[SiH3]NCC1=CCOCC1 < C=CC(CC=O)CN[SiH3] < C=C/C(=C\CO)CN[SiH3]
0.0, 3.1 ± 0.6, 12.1 ± 0.6

C/C(S)=N\CCC=O < CC(=S)N1CCCO1 < C=C(S)N1CCCO1
0.0, 23.5 ± 0.6, 41.3 ± 0.6

NC1=NOCS1 < N=C1NOCS1 < N#CSCON < N=C=NOCS
0.0, 8.1 ± 0.4, 14.6 ± 0.4, 28.5 ± 0.5

C=N/P=C\CSC < CSN1CC=PC1 < C/C=P\C=N\SC < C=C/P=C\NSC < C=CP1CN1SC < C=C[P-][N+](=C)SC
0.0, 2.5 ± 0.5, 8.3 ± 0.5, 10.6 ± 0.5, 15.2 ± 0.5, 30.9 ± 0.5

C=C(C#CCl)C1=CCS1 < C=CC(=S)C(=C)C#CCl < C=C(C#CCl)[C-]1CC=[S+]1
0.0, 0.6 ± 0.6, 38.1 ± 2.1